Easiest reactions found, calculated (electronic energies, gas phase; products apart; closed-shell steps only; from a machine-learned potential, ±0.02 eV)

product, barrier, reaction energy (eV)

From C/C(CO)=N/CN
C=N/C(C)=C/O.N	2.65	0.60
C=C(C)/N=C/N.O	3.27	-0.08
From C=CNC(C=C)CO
N=CCC/C=C/CO	1.53	-0.29
N=CCC/C=C\CO	1.86	-0.22
C=CN/C=C/C.C=O	2.01	0.66
C=C/C=C/O.CC=N	2.43	0.38
C=C=CCO.CC=N	2.73	1.19
C=CC(CO)/N=C/C	2.77	-0.21
C=CNC(=C)C=C.O	3.10	0.19
C=CN1[C@H](C)[C@@H]1CO	3.17	0.36
C[C@@H]1CC=N[C@H]1CO	3.30	-1.13
C=CNC1CCOC1	3.37	-0.32